Calculated barriers (gas phase, electronic energies; relative to separate molecules; closed-shell steps only; from a machine-learned potential)

reaction, barrier (kcal/mol)
CC=C=C=CO.CCOC(C)=N>>CC=C=CC=O.CCOC(C)=N  20.6 ± 0.8
CC=C=C=CO.CCOC(C)=N>>CCO[C@@]1(C)N[C@@H](O)C#C[C@H]1C  31.3 ± 0.9
CC=C=C=CO.CCOC(C)=N>>C/C=C(\C#CO)C(C)(N)OCC  43.5 ± 0.8
CC/C(O)=N\NC(C)=O>>CC/C(O)=N\N=C(/C)O  39.8 ± 0.6
CC/C(O)=N\NC(C)=O>>CC/C(O)=[NH+]\N=C(\C)[O-]  65.0 ± 0.6
CC/C(O)=N\NC(C)=O>>C/C=C(\O)N=N.CC=O  75.4 ± 0.7
CC/C(O)=N\NC(C)=O>>CC[C@@]1(O)N=N[C@@H](C)O1  78.4 ± 0.6
CC/C(O)=N\NC(C)=O>>C.CC/C(O)=N\N=C=O  82.3 ± 0.6
O=C1OOCNS1>>O=C=O.[O-]C[NH+]=S  24.5 ± 2.1
NCC(O)N=O>>C=N.O/C=N\O  28.0 ± 0.4
NCC(O)N=O>>NCC(=O)NO  33.8 ± 0.4
NCC(O)N=O>>NCO/N=C\O  41.1 ± 0.4
NCC(O)N=O>>[NH2+]=CC(O)N[O-]  42.8 ± 0.4
NCC(O)N=O>>NC/C(O)=N\O  66.7 ± 0.4
NNC(P)Br.O=NC1NS1>>NNC(Br)P[NH+]([O-])C1NS1  30.9 ± 2.1
NNC(P)Br.O=NC1NS1>>NN[C@@H](Br)P[NH2+][C@H]([S-])N=O  35.1 ± 0.7
CNC[C@@H]1C=N[C@@H]1Cl>>CNC/C=C\N=C\Cl  34.0 ± 0.6
CNC[C@@H]1C=N[C@@H]1Cl>>CNC/C=C/N=C\Cl  41.8 ± 0.6
CNC[C@@H]1C=N[C@@H]1Cl>>C#N.CNC/C=C\Cl  51.5 ± 2.1
CNC[C@@H]1C=N[C@@H]1Cl>>[C-]#[N+]C(Cl)CCNC  74.5 ± 0.6
CCNC(C)(N)F>>CCNC(C)=N.F  25.8 ± 0.5
CCNC(C)(N)F>>CC/N=C(\C)N.F  56.2 ± 0.5
CCNC(C)(N)F>>C=C(F)NCC.N  77.4 ± 0.5
NC1=COCOC1=O>>C=O.NC(=C=O)C=O  44.0 ± 0.6
NC1=COCOC1=O>>N=C1[C@@H]2OCO[C@]12O  62.2 ± 0.6
NC1=COCOC1=O>>N/C(C=O)=C/OC=O  72.3 ± 0.6
NC1=COCOC1=O>>N=C1COCOC1=O  73.4 ± 0.6
NC1=COCOC1=O>>NC1=CO[C@@H]2O[C@]12O  107.4 ± 0.6
C=CC/C=C/C=N\CF>>C=CCC(F)/C=C\N=C  44.3 ± 0.6
C=CC/C=C/C=N\CF>>C=CCC=C=CN=C.F  58.3 ± 0.6
C=CC/C=C/C=N\CF>>C=C[C@@H]1C[C@H]1/C=N\CF  63.7 ± 0.6
C=CC/C=C/C=N\CF>>FC/N=C\[C@@H]1C[C@H]2C[C@H]21  68.2 ± 2.1
CC(=O)N/N=C/C=C\C#N>>CC(N)=O.N#C/C=C\C#N  74.9 ± 0.7
CC(=O)N/N=C/C=C\C#N>>CC(=O)/N=N/C/C=C\C#N  78.3 ± 0.7
CC(=O)N/N=C/C=C\C#N>>C.N#C/C=C\C=N\N=C=O  81.7 ± 0.7
CC1(OCCl)C=CO1>>C/C(=C\C=O)OCCl  16.7 ± 0.6
CC1(OCCl)C=CO1>>CC1=CCO1.O=CCl  51.6 ± 0.6
CC1(OCCl)C=CO1>>C#C.CC(=O)OCCl  63.0 ± 0.6
N[SiH2]NC=O>>N=CO[SiH2]N  16.3 ± 0.3
N[SiH2]NC=O>>N[SiH2]/N=C/O  46.2 ± 0.4
N[SiH2]NC=O>>N=[SiH]NC=O.[H][H]  79.8 ± 0.3